Lowest calculated barriers found (electronic energies, gas phase; reactants and products apart)

reactant: CC1=C(Br)CP1.SC1(Cl)CNO1
product: CC1=C(Br)C[PH]12NCC(S)(Cl)O2
barrier: 30.9 ± 2.2 kcal/mol
reaction energy: -81.5 ± 0.8 kcal/mol

reactant: CC1=C(Br)CP1.SC1(Cl)CNO1
product: C[C@@H]1PC[C@@]1(Br)S[C@@]1(Cl)CNO1
barrier: 42.2 ± 0.9 kcal/mol
reaction energy: -15.8 ± 0.8 kcal/mol

reactant: Br[C@@]12C[C@@H]1OCS2
product: C=C1SCOC1Br
barrier: 34.1 ± 0.6 kcal/mol
reaction energy: -17.0 ± 0.5 kcal/mol

reactant: Br[C@@]12C[C@@H]1OCS2
product: [CH2-]/[S+]=C(\Br)CC=O
barrier: 54.1 ± 0.5 kcal/mol
reaction energy: +20.1 ± 0.5 kcal/mol

reactant: Br[C@@]12C[C@@H]1OCS2
product: OCSC1(Br)C=C1
barrier: 76.9 ± 0.5 kcal/mol
reaction energy: +26.5 ± 0.5 kcal/mol

reactant: Br[C@@]12C[C@@H]1OCS2
product: SCOC1C=C1Br
barrier: 81.2 ± 0.5 kcal/mol
reaction energy: +34.9 ± 0.5 kcal/mol

reactant: C=CC(O)(Cl)Br
product: Br.C=CC(=O)Cl
barrier: 29.4 ± 0.4 kcal/mol
reaction energy: -1.5 ± 0.4 kcal/mol

reactant: C=CC(O)(Cl)Br
product: C=CC(=O)Br.Cl
barrier: 32.6 ± 0.4 kcal/mol
reaction energy: -2.6 ± 0.4 kcal/mol

reactant: C=CC(O)(Cl)Br
product: O/C(Br)=C/CCl
barrier: 44.5 ± 0.4 kcal/mol
reaction energy: -1.2 ± 0.4 kcal/mol

reactant: C=CC(O)(Cl)Br
product: O[C@@]1(Cl)C[C@H]1Br
barrier: 49.7 ± 0.5 kcal/mol
reaction energy: +9.0 ± 0.4 kcal/mol

reactant: C=CC(O)(Cl)Br
product: O[C@@]1(Br)C[C@H]1Cl
barrier: 55.1 ± 0.5 kcal/mol
reaction energy: +9.8 ± 0.4 kcal/mol

reactant: C=CC(O)(Cl)Br
product: C[C@@H]1O[C@]1(Cl)Br
barrier: 66.6 ± 0.4 kcal/mol
reaction energy: +12.0 ± 0.4 kcal/mol

reactant: C=CC(O)(Cl)Br
product: C[C@@H]1O[C@@]1(Cl)Br
barrier: 66.8 ± 0.4 kcal/mol
reaction energy: +12.0 ± 0.4 kcal/mol